[1,3] shift of a group, calculated (gas phase, electronic energies; closed-shell steps only; machine-learned potential)

barrier in kcal/mol
CC(=O)N1C=N1 → Cc1ncno1: 16.8 ± 2.0
C=C(OC)ON(CC)CF → CCN(CF)CC(=O)OC: 27.1 ± 2.1
CN(C)/C(Cl)=N\CCl → C=NC(Cl)(Cl)N(C)C: 34.8 ± 0.6
OC1=CC2CP1C2 → OC1=PC[C@@H]2C[C@H]12: 36.3 ± 2.1
C[C@@]1(F)O[C@H](Br)N=C1O → C[C@@]1(F)OC=N[C@]1(O)Br: 38.5 ± 0.7
COC(C)=[N+]=[N-] → CC(=O)[N+](C)=[N-]: 38.7 ± 2.1
C=C(ON)C(C)(C)CCC → CCCC(C)(C)C(=O)CN: 39.2 ± 2.1
CC(O)(CF)C(=C=O)CCF → C/C(CF)=C(\CCF)C(=O)O: 40.0 ± 0.8
S=C(Cl)C1=COC1 → S=C=C1COC1Cl: 40.7 ± 0.5
CSC(C)C(C)=C=N → C/C=C(/C)C(=N)SC: 45.3 ± 0.6
C=C1O[C@@H]2NCO[C@@]1(C)CO2 → C[C@]12CO[C@H](CC1=O)NCO2: 49.4 ± 0.8
CC/C(=C/C#N)CBr → C=C(CC)C(Br)C#N: 52.1 ± 2.1
CC1(O)N=C1N → CC1=NC1(N)O: 55.1 ± 0.5
CCC1(F)CC=N1 → CCC1=NC(F)C1: 56.8 ± 0.5
CS/C(Br)=C(\C)CS → C=C(C)C(S)(Br)SC: 57.2 ± 2.1
O=C=C(S)C=O → O=C=C=COS: 59.2 ± 0.4
C=C1OC(C)=NC1O → C=C1C=NC(C)(O)O1: 65.2 ± 0.6
NC=C=C(F)CF → C=C(F)/C(F)=C\N: 65.8 ± 0.5
C=C(SC)C(C)(C)F → CSC(CF)=C(C)C: 66.4 ± 0.6